Calculated barriers (gas phase, no zero-point energy)

{"reactant": "C/C(CN)=C(\\[SiH3])C#CF", "reactions_kcal_mol": [{"product": "CC1=C([SiH3])[C-]=C(F)[NH2+]C1", "barrier": 24.3, "error": 0.6, "type": "ring closure (ring of 6)"}, {"product": "C/C(=C\\N)C([SiH3])=C=CF", "barrier": 38.2, "error": 0.7, "type": "[1,5] hydrogen shift"}, {"product": "C/C(CN)=C1\\[SiH2]\\C1=C\\F", "barrier": 47.5, "error": 2.1}]}
{"reactant": "NC(N)=C1CN1", "reactions_kcal_mol": [{"product": "N=C(N)[C-]1C[NH2+]1", "barrier": 25.7, "error": 0.4, "type": "[1,4] hydrogen shift"}, {"product": "C=C([NH-])C(N)=[NH2+]", "barrier": 27.0, "error": 0.4, "type": "ring opening"}, {"product": "N=C(N)C1CN1", "barrier": 55.9, "error": 0.4}, {"product": "CN=C=C(N)N", "barrier": 63.3, "error": 2.0}, {"product": "N=C(N)C1=NC1.[H][H]", "barrier": 66.1, "error": 0.4, "type": "loss of hydrogen"}, {"product": "N=C(N)C1=CN1.[H][H]", "barrier": 84.8, "error": 0.4, "type": "loss of hydrogen"}]}